Isomers by computed energy, kJ/mol (gas phase, electronic energies; best shapes found; machine-learned potential)

| isomer | energy |
|---|---|
| O=C1SCOC=C1O | 0 |
| O=C1COCSC1=O | 22 ± 2 |
| O=CC(=O)COC=S | 66 ± 2 |
| O=C=C(O)COC=S | 124 ± 2 |

---

| isomer | energy |
|---|---|
| C=C1CCO/C1=C\Br | 0 |
| BrC1CC2=C1OCC2 | 98 ± 2 |
| Br[C@H]1C[C@@H]2C[CH-][O+]=C21 | 249 ± 9 |
| BrC1CC2=C1[OH+]C[CH-]2 | 364 ± 2 |

---

| isomer | energy |
|---|---|
| CCCCC(O)C(=O)C=O | 0 |
| O/C=C1\OCCCCC1O | 14 ± 2 |
| C=CCCC(O)C(=O)CO | 15 ± 2 |
| CCCCO/C(C=O)=C\O | 39 ± 2 |

---

| isomer | energy |
|---|---|
| C=CC(=C=C=CN=O)CCCl | 0 |
| CC1C(=C=CN=O)/C1=C\CCl | 82 ± 3 |
| CC1C(=C=CN=O)/C1=C/CCl | 84 ± 3 |
| CC(=C=C1C=C1CCCl)N=O | 109 ± 3 |
| CC1C(C#CN=O)=C1CCCl | 142 ± 3 |